Computed reactant, transition state and product (gas phase, no zero-point energy; ±3 kJ/mol)

CCC1=CCNC1(C)C → C=C(C)/C(=C\CN)CC

Start (Å)
C -0.739 2.314 -0.875
C 0.575 1.534 -0.925
C 0.464 0.069 -0.636
C 0.746 -0.923 -1.482
C 0.553 -2.259 -0.816
N 0.436 -1.942 0.618
C 0.007 -0.525 0.697
C 0.641 0.146 1.904
C -1.518 -0.509 0.819
H -1.136 2.371 0.138
H -0.584 3.334 -1.224
H -1.494 1.847 -1.506
H 1.020 1.649 -1.914
H 1.276 1.983 -0.215
H 1.045 -0.799 -2.514
H -0.357 -2.750 -1.171
H 1.378 -2.953 -0.984
H 1.369 -1.990 1.009
H 0.308 1.180 1.994
H 0.358 -0.381 2.815
H 1.729 0.145 1.822
H -1.966 -1.042 -0.020
H -1.809 -1.012 1.740
H -1.915 0.504 0.832

Saddle point (Å), 279 kJ/mol above the start
C -0.842 2.258 -1.057
C 0.484 1.501 -1.094
C 0.395 0.070 -0.661
C 0.647 -0.991 -1.432
C 0.539 -2.290 -0.691
N 0.228 -1.867 0.697
C -0.036 -0.313 0.731
C 0.788 0.312 1.839
C -1.524 -0.345 1.003
H -1.258 2.277 -0.053
H -0.698 3.283 -1.398
H -1.575 1.779 -1.705
H 0.897 1.528 -2.103
H 1.204 2.015 -0.450
H 0.899 -0.952 -2.483
H -0.263 -2.927 -1.064
H 1.463 -2.866 -0.709
H 0.920 -2.180 1.372
H 0.627 1.388 1.845
H 0.460 -0.075 2.805
H 1.857 0.125 1.719
H -2.123 -0.117 0.122
H -0.871 -1.905 1.030
H -1.826 0.281 1.842

Product (Å), 63 kJ/mol from the start
C -0.470 2.304 -1.648
C 0.672 1.548 -0.973
C 0.226 0.250 -0.350
C 0.644 -0.933 -0.817
C 0.292 -2.268 -0.242
N 1.441 -2.823 0.489
C -0.656 0.362 0.843
C 0.052 0.559 2.152
C -1.987 0.297 0.749
H -1.270 2.513 -0.938
H -0.121 3.252 -2.054
H -0.890 1.715 -2.463
H 1.459 1.341 -1.699
H 1.112 2.183 -0.198
H 1.325 -0.937 -1.664
H -0.533 -2.162 0.460
H -0.049 -2.923 -1.052
H 2.250 -2.860 -0.120
H 0.711 1.427 2.113
H -0.657 0.698 2.967
H 0.680 -0.309 2.365
H -2.473 0.141 -0.204
H 1.247 -3.778 0.761
H -2.614 0.395 1.626

Bond lengths, start to saddle to product (Å; atoms in order): N6-C7 1.48, 1.58, 3.83; C9-H23 1.09, 1.69, 5.20; N6-H23 2.68, 1.15, 1.01


C/C=C(/C(C)C)C(N)O → C/C=C(\C=O)C(C)C.N (loss of ammonia)

Start (Å)
C 1.327 -2.459 0.126
C 0.183 -1.498 0.014
C 0.215 -0.160 -0.016
C -1.049 0.663 -0.189
C -1.460 0.708 -1.661
C -2.208 0.182 0.677
C 1.489 0.632 0.131
N 1.594 1.378 1.378
O 1.542 1.556 -0.939
H 1.278 -3.011 1.066
H 1.275 -3.196 -0.675
H 2.301 -1.980 0.072
H -0.791 -1.972 -0.054
H -0.813 1.689 0.106
H -0.642 1.070 -2.279
H -1.733 -0.292 -2.001
H -2.322 1.362 -1.801
H -3.054 0.864 0.589
H -1.922 0.121 1.728
H -2.551 -0.805 0.366
H 2.356 -0.028 0.098
H 0.713 1.831 1.589
H 1.799 0.746 2.142
H 2.202 2.208 -0.685

Saddle point (Å), 169 kJ/mol above the start
C 1.162 -2.534 0.357
C 0.073 -1.525 0.151
C 0.182 -0.203 -0.033
C -1.021 0.680 -0.294
C -1.324 0.720 -1.792
C -2.261 0.279 0.498
C 1.510 0.515 -0.077
N 1.664 1.427 1.199
O 1.633 1.521 -0.972
H 1.020 -3.056 1.304
H 1.126 -3.291 -0.428
H 2.159 -2.105 0.358
H -0.927 -1.947 0.138
H -0.744 1.698 -0.007
H -0.442 1.036 -2.342
H -1.621 -0.273 -2.137
H -2.141 1.413 -2.002
H -3.054 1.010 0.341
H -2.056 0.218 1.568
H -2.646 -0.689 0.176
H 2.352 -0.186 -0.039
H 0.834 1.502 1.775
H 2.482 1.246 1.768
H 1.766 2.150 0.274

Product (Å), 6 kJ/mol from the start
C 0.818 -2.373 0.699
C -0.284 -1.433 0.323
C -0.192 -0.192 -0.191
C -1.389 0.663 -0.539
C -1.565 0.715 -2.058
C -2.681 0.221 0.130
C 1.126 0.422 -0.435
N 3.386 1.159 1.615
O 1.271 1.591 -0.743
H 0.704 -2.673 1.741
H 0.744 -3.283 0.101
H 1.814 -1.961 0.579
H -1.279 -1.820 0.507
H -1.149 1.674 -0.203
H -0.660 1.070 -2.547
H -1.800 -0.280 -2.441
H -2.382 1.385 -2.328
H -3.479 0.923 -0.112
H -2.580 0.180 1.215
H -3.001 -0.761 -0.220
H 2.009 -0.216 -0.312
H 2.715 1.541 2.268
H 4.304 1.374 1.982
H 3.277 1.682 0.754

Changing bonds at start, saddle and product (Å; atoms numbered as listed): C7-N8 1.46, 1.58, 3.14; O9-H24 0.96, 1.40, 2.51; N8-H24 2.30, 1.18, 1.01


C=C=C/C(O)=C(\C)F → C=C1C=C(O)C1(C)F (ring closure (ring of 4))

Start (Å)
C 1.030 -1.664 -1.609
C -0.004 -1.196 -0.964
C -1.038 -0.711 -0.320
C -0.948 0.066 0.923
O -1.836 -0.273 1.915
C -0.117 1.095 1.122
C 0.817 1.742 0.171
F -0.126 1.685 2.335
H 1.524 -1.078 -2.372
H 1.419 -2.650 -1.395
H -2.037 -0.914 -0.693
H -2.009 -1.214 1.855
H 1.851 1.574 0.470
H 0.639 2.816 0.165
H 0.676 1.353 -0.833

Saddle point (Å), 121 kJ/mol above the start
C 1.470 -1.499 -0.858
C 0.307 -0.971 -0.537
C -1.044 -0.924 -0.321
C -1.136 -0.038 0.754
O -2.033 0.007 1.765
C 0.036 0.744 0.762
C 0.454 1.765 -0.249
F 0.499 1.094 1.988
H 2.342 -0.879 -1.009
H 1.590 -2.572 -0.939
H -1.837 -1.352 -0.920
H -2.500 -0.830 1.807
H 1.537 1.761 -0.366
H 0.158 2.755 0.105
H -0.007 1.570 -1.210

Product (Å), -51 kJ/mol from the start
C 1.544 -1.351 -0.816
C 0.459 -0.843 -0.236
C -0.945 -1.219 -0.038
C -1.187 -0.109 0.695
O -2.215 0.454 1.337
C 0.206 0.454 0.542
C 0.367 1.763 -0.183
F 0.903 0.530 1.739
H 2.483 -0.818 -0.788
H 1.521 -2.311 -1.310
H -1.550 -2.044 -0.379
H -2.981 -0.124 1.287
H 1.425 1.951 -0.359
H -0.040 2.573 0.419
H -0.149 1.728 -1.140

Changing bonds at start, saddle and product (Å; atoms numbered as listed): C2-C6 3.10, 2.17, 1.53